Ring closure (ring of 7), calculated (electronic energies, gas phase; machine-learned potential)

reaction energy in kJ/mol
C#CCCC(=O)C[O-] | O=C1CC[C-]=COC1 | +25 ± 2
O=C(C[O-])Cc1cccs1 | O=C1COC2[CH-]C=C(C1)S2 | +126 ± 3
O=C(C[O-])Cc1ccncc1 | O=C1COC2C=C(C=C[N-]2)C1 | +153 ± 3
O=C(Cc1ccncc1)C([O-])CCl | O=C1CC2=C[C@@H]([N-]C=C2)O[C@@H]1CCl | +171 ± 4